Computed reactant, transition state and product (electronic energies, gas phase; machine-learned potential, ±1.7 kJ/mol)

C=CCC(CC=C)CC=O → C=CC[C@H]1C=CC[C@@H](O)C1

24
reactant, positions in Å
C 0.86 0.02 0.75
C -0.18 -0.25 -0.33
C -1.09 -1.43 0.02
C -1.99 -1.28 1.21
O -2.05 -0.32 1.95
C 1.95 -1.00 0.89
C 2.21 -2.02 0.07
C -1.00 1.01 -0.64
C -0.19 2.05 -1.34
C 0.04 3.28 -0.87
H 0.36 0.15 1.71
H 1.34 0.98 0.54
H 0.34 -0.52 -1.25
H -1.74 -1.68 -0.82
H -0.50 -2.33 0.21
H -2.65 -2.15 1.39
H 2.60 -0.87 1.75
H 3.05 -2.68 0.26
H 1.62 -2.22 -0.81
H -1.42 1.42 0.28
H -1.84 0.73 -1.28
H 0.26 1.76 -2.28
H -0.38 3.61 0.07
H 0.64 3.99 -1.42

24
transition state, 187 kJ/mol above the reactant
C 0.78 0.20 0.67
C -0.08 -0.16 -0.53
C -1.09 -1.32 -0.19
C -0.89 -1.77 1.22
O -1.05 -0.82 2.07
C 1.54 -0.84 1.23
C 1.22 -2.16 0.96
C -0.82 1.06 -1.07
C 0.10 2.11 -1.62
C 0.16 3.37 -1.18
H -0.17 -0.02 1.63
H 1.11 1.22 0.78
H 0.58 -0.54 -1.31
H -2.10 -0.92 -0.26
H -0.99 -2.14 -0.91
H -1.00 -2.80 1.55
H 2.15 -0.61 2.10
H 1.64 -2.95 1.58
H 0.99 -2.46 -0.06
H -1.44 1.49 -0.28
H -1.49 0.73 -1.87
H 0.76 1.80 -2.42
H -0.48 3.71 -0.37
H 0.84 4.08 -1.61

24
product, -56 kJ/mol relative to the reactant
C 1.26 0.06 -0.01
C 0.06 -0.15 -0.89
C -0.66 -1.48 -0.58
C -0.60 -1.87 0.89
O -1.30 -0.93 1.72
C 1.62 -0.77 0.98
C 0.84 -2.00 1.34
C -0.90 1.06 -0.83
C -0.26 2.32 -1.32
C -0.08 3.42 -0.58
H -0.73 -0.16 1.81
H 1.85 0.94 -0.21
H 0.42 -0.20 -1.92
H -1.70 -1.42 -0.90
H -0.19 -2.28 -1.15
H -1.13 -2.81 1.03
H 2.52 -0.55 1.55
H 0.87 -2.16 2.42
H 1.30 -2.89 0.88
H -1.28 1.20 0.18
H -1.76 0.83 -1.46
H 0.09 2.32 -2.35
H -0.41 3.45 0.46
H 0.39 4.30 -0.98

Changing bonds at start, saddle and product (Å; atoms numbered as listed): C1–H11 1.09, 1.37, 2.71; C4–C7 4.42, 2.16, 1.52; O5–H11 2.47, 1.26, 0.96